Calculated reactions, lowest barriers found (gas phase, electronic energies; reactants and products apart; closed-shell steps only)

C=CC(=O)CC(N)C(=N)N
- C=CC1=CC(N)C(N)(N)O1: barrier 35.8 ± 0.7 kcal/mol; ΔE +6.5 ± 0.7 kcal/mol
- C=C[C@]1(O)C[C@H](N)C(=N)N1: barrier 45.2 ± 0.7 kcal/mol; ΔE -0.1 ± 0.7 kcal/mol
- N[C@H]1CC2=CCN[C@]1(N)O2: barrier 54.5 ± 0.7 kcal/mol; ΔE +27.6 ± 0.7 kcal/mol

CN1CCC(PN)=C1N
- CN1CCC(PN)C1=N: barrier 49.7 ± 0.7 kcal/mol; ΔE -9.5 ± 0.6 kcal/mol
- C[NH+]1CCC(PN)=C1[NH-]: barrier 56.2 ± 0.6 kcal/mol; ΔE +31.7 ± 0.7 kcal/mol
- CN1CC/C(=P\N)C1N: barrier 63.1 ± 0.6 kcal/mol; ΔE +6.1 ± 0.6 kcal/mol
- C/N=C(\N)C1(PN)CC1: barrier 75.2 ± 2.1 kcal/mol; ΔE +10.9 ± 0.6 kcal/mol

O=C=Cc1ccncc1.[CH]N=O
- O=C=CC1=CC2ON=CN2C=C1: barrier 16.0 ± 0.8 kcal/mol; ΔE -13.3 ± 0.9 kcal/mol
- C1=NO/C(=C/c2ccncc2)O1: barrier 16.8 ± 0.8 kcal/mol; ΔE -38.0 ± 0.8 kcal/mol

CC1CC(=O)CC=C1O
- CC1CC(=O)CCC1=O: barrier 60.7 ± 0.4 kcal/mol; ΔE -8.6 ± 0.4 kcal/mol
- C[C@H]1C[C@]2(O)C[C@@H]2C1=O: barrier 63.0 ± 0.4 kcal/mol; ΔE +11.6 ± 0.4 kcal/mol
- C=C/C(O)=C\CC(=C)O: barrier 65.9 ± 0.4 kcal/mol; ΔE +30.8 ± 0.4 kcal/mol
- C=C(C)/C(O)=C\CC=O: barrier 77.5 ± 0.4 kcal/mol; ΔE +26.1 ± 0.4 kcal/mol
- C/C=C(/O)C(C)C=C=O: barrier 91.1 ± 0.4 kcal/mol; ΔE +26.8 ± 0.4 kcal/mol
- CCCC(=O)CC=C=O: barrier 91.6 ± 0.4 kcal/mol; ΔE +16.3 ± 0.4 kcal/mol

C=N[C@](N)(O)[C@@H](C)OC(=C)N
- C[C@H]1OC(=N)CCN[C@]1(N)O: barrier 37.7 ± 0.8 kcal/mol; ΔE -23.6 ± 0.8 kcal/mol

N#COC1CCC1
- C1=CCC1.N=C=O: barrier 37.6 ± 0.5 kcal/mol; ΔE +0.3 ± 0.5 kcal/mol
- O=C=NC1CCC1: barrier 55.5 ± 0.5 kcal/mol; ΔE -23.7 ± 0.5 kcal/mol
- N=C1O[C@@H]2C[C@H]1C2: barrier 90.8 ± 0.5 kcal/mol; ΔE -7.6 ± 0.5 kcal/mol

Fc1cc[nH]c1.N=CCC1C=C1
- N[C@H](CC1C=C1)[C@]1(F)C=CN=C1: barrier 23.7 ± 0.8 kcal/mol; ΔE -2.5 ± 0.8 kcal/mol
- FC1=C[C@H]2N[C@@H](CC3C=C3)[C@@H]1N2: barrier 27.4 ± 0.8 kcal/mol; ΔE +3.2 ± 0.8 kcal/mol
- N=CC[C@H]1C[C@@H]1n1ccc(F)c1: barrier 49.6 ± 0.8 kcal/mol; ΔE -48.9 ± 0.8 kcal/mol
- N=C(CC1C=C1)C1NCC=C1F: barrier 57.0 ± 0.9 kcal/mol; ΔE -4.2 ± 0.8 kcal/mol
- N=CC[C@H]1C=C1[C@@H]1NCC=C1F: barrier 60.1 ± 0.8 kcal/mol; ΔE -2.6 ± 0.8 kcal/mol

C=C=C(N)C(C)(N)CSS
- C=CC1(N)S(=S)CC1(C)N: barrier 22.7 ± 0.7 kcal/mol; ΔE -8.8 ± 0.7 kcal/mol
- C=C[C@]1(N)N[C@@]1(C)CSS: barrier 48.7 ± 0.7 kcal/mol; ΔE -1.9 ± 0.7 kcal/mol
- CC#CN.CC(=N)CSS: barrier 53.0 ± 0.7 kcal/mol; ΔE +19.8 ± 0.7 kcal/mol
- C/C(N)=C/SS.CC#CN: barrier 61.3 ± 0.7 kcal/mol; ΔE +18.7 ± 0.7 kcal/mol
- C=C(N)CSS.CC#CN: barrier 64.6 ± 0.7 kcal/mol; ΔE +24.0 ± 0.7 kcal/mol

C=C1C[Si]1(C)Cl.CC1C(=O)N1S
- C=C1C[Si@](C)(Cl)N(S)[C@@H](C)C1=O: barrier 8.5 ± 0.9 kcal/mol; ΔE -103.5 ± 0.8 kcal/mol
- C=C1C[C@]2(O[Si@@]1(C)Cl)[C@@H](C)N2S: barrier 15.2 ± 0.9 kcal/mol; ΔE -85.8 ± 0.8 kcal/mol
- C[C@H]1N(S)[C@]1(O)CC1=C[Si@@]1(C)Cl: barrier 27.3 ± 0.9 kcal/mol; ΔE -28.2 ± 0.8 kcal/mol

C#CCC(C)(CC)OC
- C/C=C(/C)OC.C=C=C: barrier 64.5 ± 0.4 kcal/mol; ΔE +23.3 ± 0.4 kcal/mol
- C#CC/C(C)=C/C.CO: barrier 70.2 ± 0.4 kcal/mol; ΔE +18.1 ± 0.4 kcal/mol
- C=C1CCC(C)(OC)C1: barrier 84.2 ± 0.4 kcal/mol; ΔE -28.0 ± 0.4 kcal/mol
- C#CCC(C)CC.C=O: barrier 90.2 ± 2.0 kcal/mol; ΔE +12.3 ± 0.4 kcal/mol

O=CCC(=O)CCS
- O=CCC1(O)CCS1: barrier 45.3 ± 0.6 kcal/mol; ΔE +6.3 ± 0.6 kcal/mol
- OC1C/C(=C/CS)O1: barrier 60.6 ± 0.6 kcal/mol; ΔE +20.8 ± 0.6 kcal/mol
- CC=O.O=C1CCS1: barrier 71.5 ± 0.6 kcal/mol; ΔE +8.8 ± 0.6 kcal/mol
- O=CC/C(O)=C/CS: barrier 72.3 ± 0.6 kcal/mol; ΔE +8.5 ± 0.6 kcal/mol
- O=C1C[C@H](O)[C@@H](S)C1: barrier 81.7 ± 0.6 kcal/mol; ΔE -8.8 ± 0.6 kcal/mol

CC1CC(=N)C=CO1
- C=CCC(=N)CC=O: barrier 61.6 ± 0.6 kcal/mol; ΔE +14.6 ± 0.6 kcal/mol
- CC1C=C(N)C=CO1: barrier 65.0 ± 0.6 kcal/mol; ΔE +6.4 ± 0.6 kcal/mol
- C=CC.N=C=CC=O: barrier 65.1 ± 0.6 kcal/mol; ΔE +40.6 ± 0.6 kcal/mol
- CC1CC(N)=C=CO1: barrier 70.3 ± 0.6 kcal/mol; ΔE +42.1 ± 0.6 kcal/mol
- C=CCC(=N)/C=C\O: barrier 72.2 ± 0.6 kcal/mol; ΔE +8.7 ± 0.6 kcal/mol
- C/C=C/C(=N)CC=O: barrier 81.4 ± 0.6 kcal/mol; ΔE +12.2 ± 0.6 kcal/mol
- CC(C)O/C=C\C#N: barrier 100.8 ± 0.6 kcal/mol; ΔE +6.6 ± 0.6 kcal/mol